Computed reactions, easiest found (gas phase, no zero-point energy; products apart)

Start: C/C=C/C(C)C(=C=O)OCC
* C/C=C/C(C)C(=O)C=O.C=C, ΔE = -5 ± 2 kJ/mol; Ea = 189 ± 2 kJ/mol
* C/C=C\C(C)OC#COCC, ΔE = 164 ± 2 kJ/mol; Ea = 236 ± 2 kJ/mol
* C/C=C/C(C)=C/OCC.[C-]#[O+], ΔE = -66 ± 2 kJ/mol; Ea = 272 ± 2 kJ/mol
* C/C=C/C(C)=C\OCC.[C-]#[O+], ΔE = -64 ± 2 kJ/mol; Ea = 317 ± 9 kJ/mol